Calculated relative energies of isomers, kJ/mol (gas phase, electronic energies; best shapes found; ±4 kJ/mol)

ONC(=S)Nc1ccc(F)cc1  0
O/N=C(/S)Nc1ccc(F)cc1  28
O[NH2+]/C([S-])=N/c1ccc(F)cc1  78
O/N=C(\[S-])[NH2+]c1ccc(F)cc1  92
O/N=C(/[S-])[NH2+]c1ccc(F)cc1  115
O/N=C([S-])/[NH+]=C1/C=CC(F)=CC1  152